Loss of methanethiol: 4 computed examples (electronic energies, gas phase; products apart; closed-shell steps only; machine-learned potential, ±3 kJ/mol)

reaction energy, barrier in kJ/mol
CSN(S)OC(N)N>>CS.NC(N)ON=S  +34  175
CSC1(N=C(C)C)CN1>>C=C(C)/N=C1/CN1.CS  +138  229
CCSC(=S)NCSC>>C=NC(=S)SCC.CS  +140  249
CCPCC(C)(C)SC>>CCPC=C(C)C.CS  +83  275